Isomers, calculated energies in kcal/mol (gas phase, no zero-point energy; best shapes found; machine-learned potential, ±0.6 kcal/mol)

| isomer | energy |
|---|---|
| CC(C=C=O)/C=C/P | 0.0 |
| C[C@H]1C(=C=O)[C@@H]1CP | 12.4 |
| C[C@H]1/C(=C\O)[C@@H]1C=P | 22.4 |
| CC(C#CO)/C=C/P | 29.8 |

---

| isomer | energy |
|---|---|
| CC#CC(C)(/C=N/C)NC | 0.0 |
| C=C(NC)C(C#CC)NC | 2.2 |
| C=C=C1[C@H](NC)[C@@]1(C)NC | 23.9 |

---

| isomer | energy |
|---|---|
| CN/C=C(\F)CO | 0.0 |
| CNCC1(F)CO1 | 9.0 |
| CN[C]C(F)CO | 23.0 |

---

| isomer | energy |
|---|---|
| CC[C@]1(F)N[C@H](N)NO1 | 0.0 |
| CCC(F)(/N=C/N)ON | 5.7 |
| CCC(F)(NC=N)ON | 9.2 |

---

| isomer | energy |
|---|---|
| C[C@H](N)[C@@](F)([SiH3])C(=N)Cl | 0.0 |
| N=C(Cl)C[C@H](N)[C@@H](F)[SiH3] | 2.9 |
| N[C@H]1C[C@@](N)(Cl)[C@]1(F)[SiH3] | 7.7 |

---

| isomer | energy |
|---|---|
| C[C@H]1OC(NN)=CO[C@@H]1N | 0.0 |
| C[C@H](C=N)O[C@H](C=O)NN | 9.1 |
| C[C@H](C=O)O[C@H](C=N)NN | 9.2 |
| C[C@H]1O[C@@H](NN)[C@@H]2N[C@H]1O2 | 15.3 |